Isomers by computed energy, kJ/mol (electronic energies, gas phase; best shapes found; machine-learned potential, ±3 kJ/mol)

C/C(C=N)=C(C)\C=C\CCl < C/C(C=N)=C(C)/C=C\CCl < CC1=C[C@@H](CCl)[C@]1(C)C=N < C[C@@]12C=C(CCl)[C@]1(C)CN2 < C[C@@]12C=C(CCl)[C@]1(C)[C@@H]2N
0, 3, 33, 88, 126

C=C(C)/C(=N/C)NC=O < C/N=C1\NCOC=C1C < C=NC(=N\C)/C(C)=C\O < C=NC1=C(C)COCN1 < C=N/C(=N\C)C(C)C=O
0, 22, 61, 65, 77